Isomers, calculated energies in kJ/mol (electronic energies, gas phase; best shapes found; from a machine-learned potential)

| isomer | energy |
|---|---|
| C/C(CO)=N/C=C/S | 0 |
| C/C(CO)=N/CC=S | 11 ± 2 |
| C/C(=C/O)N1CC1S | 55 ± 2 |
| CC1(NCC=S)CO1 | 64 ± 2 |
| C/C(C=[OH+])=N/CC[S-] | 163 ± 9 |

---

| isomer | energy |
|---|---|
| O=C(Br)CCC1=CCN=C1 | 0 |
| O=C(Br)CCC1=CN=CC1 | 7 ± 3 |
| O=C(Br)C/C=C1/C=NCC1 | 11 ± 3 |
| O=C(Br)CCC1C=CN=C1 | 18 ± 3 |
| O[C@@]1(Br)CCC2=CC=N[C@H]21 | 19 ± 3 |
| Br[C@@H]1CCC2=CC=N[C@H]2O1 | 33 ± 3 |
| O=C(Br)[C@@H]1C[C@]12C=NCC2 | 43 ± 3 |
| BrC1=CCC2(CC=NC2)O1 | 63 ± 3 |